Calculated reaction energies (gas phase, electronic energies; products apart; closed-shell steps only; ±3 kJ/mol)

O=[C:3]([O:2]c1sc(F)c[cH:1]1)[CH3:4] → FC1=C[CH2:1]C(=[O:2])S1.O=[C:3]=[CH2:4] (loss of ketene): broken O2–C3, C4–H5; formed C1–H5; reaction energy 113 kJ/mol

CC([O:3][c:2]1sc(F)c[cH:1]1)=[O:4] → CC(=[O:3])[O:4][CH:1]1C=C(F)S[C:2]1 ([2,3] sigmatropic shift): broken C2–O3; formed C1–O4; reaction energy 228 kJ/mol

O=[C:2]([O:1]c1ccc(F)s1)[CH3:3] → Fc1ccc([OH:1])s1.O=[C:2]=[CH2:3] (loss of ketene): broken O1–C2, C3–H4; formed O1–H4; reaction energy 147 kJ/mol

Fc1ccc(OC([CH3:1])=[O:2])s1 → Fc1ccc(OC(=[CH2:1])[OH:2])s1 ([1,3] hydrogen shift): broken C1–H3; formed O2–H3; reaction energy 110 kJ/mol

CC(=O)O[c:3]1[cH:1]cc(F)[s:2]1 → CC(=O)O[CH:3]=[C:1]=CC(F)=[S:2] (rearrangement): broken C1–H4, S2–C3; formed C3–H4; reaction energy 132 kJ/mol

CC(=O)Oc1c[cH:1][c:2]([F:3])s1 → CC(=O)Oc1c[c:1]#[c:2]s1.[FH:3] (loss of hydrogen fluoride): broken C1–H4, C2–F3; formed F3–H4; reaction energy 344 kJ/mol

* * *

C/C(=C\O)[C:2](C(C)C)([CH2:1]C)[NH2:3] → C/C(=C\O)[C:2](C(C)C)=[NH:3].C[CH3:1] (loss of ethane): broken C1–C2, N3–H4; formed C1–H4; reaction energy 52 kJ/mol

CCC(N)(C(C)[CH3:3])/[C:1](C)=[CH:2]/O → CC[C@]1(N)[C@@H](C)[CH2:3][C@@H:2](O)[C@@H:1]1C (rearrangement): broken C3–H4; formed C1–H4, C2–C3; reaction energy -78 kJ/mol